Addition: 15 computed examples (gas phase, electronic energies; relative to separate molecules; closed-shell steps only; machine-learned potential)

(reaction energy; kcal/mol)
BO.Fc1ccccc1 → OBC1C=CCC(F)=C1: +0.2 ± 0.7
CBC.NCc1ccccc1 → CB(C)C1C=CCC=C1CN: +0.2 ± 0.8
C=C(C)c1ccccc1.F → C/C(CF)=C1\C=CC=CC1: +22.4 ± 0.7
Cc1ccccc1.c1c[nH]cn1 → CC1=CCC=CC1c1ncc[nH]1: +5.8 ± 0.8
CS(=O)(=O)c1ccccc1.NO → CS(=O)(O)(NO)c1ccccc1: +45.1 ± 0.9
B.Nc1ccccc1 → B[C@H]1C=C[C@H](N)C=C1: +5.6 ± 0.6
C=P.NC(=O)c1ccccc1 → C=PC1C=CC=C/C1=C(\N)O: +23.1 ± 0.8
Br.FC(F)(F)c1ccccc1 → FC(F)(F)C1=CC(Br)CC=C1: +12.5 ± 0.8
CBC.[SiH3]c1ccccc1 → CB(C)C1C=C([SiH3])C=CC1: +1.0 ± 0.7
C#[N+][O-].[SiH3]c1ccccc1 → [O-][N+]#CC1([SiH3])C=CCC=C1: +8.9 ± 0.7
Br.c1ccc(-c2ccccc2)cc1 → BrC1C=C(c2ccccc2)C=CC1: +12.1 ± 0.9
C#[N+][O-].[SiH3]c1ccccc1 → [O-][N+]#CC1C=CCC=C1[SiH3]: +8.8 ± 0.7
C=C(C)c1ccccc1.F → C=C(C)[C@@H]1C=CC=C[C@H]1F: +24.3 ± 0.7
C/C=C\ONC.C=C1CPCO1 → C=C[C@@H](C[C@@H]1CPCO1)ONC: -18.1 ± 0.8
C=CO.c1ccccc1 → O=CCC1C=CC=CC1: +3.7 ± 0.4